Substituent effects on [R]CC(=O)F with N,N-dimethylvinylamine (addition), calculated (gas phase, electronic energies; relative to separate molecules; closed-shell steps only; lowest routes found; ±0.8 kcal/mol)

R = formyl: C=CN(C)C.O=CCC(=O)F → CN(C)CCO/C(F)=C\C=O

| R | barrier (kcal/mol) | reaction energy (kcal/mol) |
|---|---|---|
| fluoromethyl | 53.6 | 14.1 |
| chloromethyl | 56.8 | 13.6 |
| hydroxy | 54.4 | 9.5 |
| ethyl | 55.3 | 16.4 |
| formyl | 47.9 | 5.9 |